Computed activation energies (gas phase, no zero-point energy; relative to separate molecules)

reaction, barrier (kcal/mol)
N#CC1CN1.P>>N=C(P)C1CN1,49.6 ± 0.4
N#CC1CN1.P>>N#CC1C[PH3]N1,64.1 ± 2.0
N#CC1CN1.P>>N#CC1CN1P.[H][H],67.5 ± 0.5